Loss of methanethiol, calculated reaction energy and barrier (electronic energies, gas phase; products apart; closed-shell steps only; from a machine-learned potential)

(reaction energy, barrier; kJ/mol)
CCC=C=C(O)SC | CCC=C=C=O.CS | 59 ± 2 | 204 ± 2
C=C/C=C/COC(C=C)SC | C=C=COC/C=C/C=C.CS | 156 ± 3 | 317 ± 3
CNCC(F)(CS)NCl | CNC/C(F)=N\Cl.CS | 96 ± 3 | 436 ± 3
CSCC(C)SC=N | C=C(C)SC=N.CS | 98 ± 2 | 308 ± 3
C/C=C(\C)C1(SC)CC1 | C=CC(C)=C1CC1.CS | 136 ± 3 | 327 ± 9
CNC([SiH3])C/C(C)=C(\N)SC | CNC([SiH3])CC(C)=C=N.CS | 127 ± 3 | 279 ± 3
CCN(C)C(C)(CN)SC | CCN(C)/C(C)=C\N.CS | 56 ± 3 | 190 ± 3
CS[C@]1(Br)N=C(C)[C@H]1C | CC1=C(C)C(Br)=N1.CS | 227 ± 3 | 300 ± 3